Computed reactions, easiest found (gas phase, electronic energies; relative to separate molecules; from a machine-learned potential, ±0.8 kcal/mol)

CONC(N)F.O=C=NC#CF
- CONC(F)NC(=O)N=C=CF: barrier 28.6 kcal/mol   reaction energy -37.4 kcal/mol  (addition)